Computed reactions, easiest found (gas phase, no zero-point energy; reactants and products apart)

{"reactant": "S=C1CC=CNO1", "reactions_kcal_mol": [{"product": "C=CC=N.O=C=S", "barrier": 15, "reaction_energy": -41, "error": 1, "type": "retro-[4+2] cycloaddition"}, {"product": "SC12CC=CN1O2", "barrier": 53, "reaction_energy": 13, "error": 1}, {"product": "SC1=CC=CNO1", "barrier": 57, "reaction_energy": 10, "error": 1, "type": "[1,3] hydrogen shift"}, {"product": "S[C@@]12C[C@@H]1C=NO2", "barrier": 60, "reaction_energy": 7, "error": 1}]}

{"reactant": "C=C(F)OC.C=C=COc1conn1", "reactions_kcal_mol": [{"product": "C#C[C@@H](Oc1conn1)[C@](C)(F)OC", "barrier": 40, "reaction_energy": -28, "error": 1, "type": "addition"}, {"product": "C#C[C@@H](C[C@H](F)OC)Oc1conn1", "barrier": 40, "reaction_energy": -27, "error": 1, "type": "addition"}, {"product": "COC(C)(F)CC#COc1conn1", "barrier": 45, "reaction_energy": -20, "error": 1, "type": "addition"}]}

{"reactant": "C=C=CC(C)(S)CN", "reactions_kcal_mol": [{"product": "C=C/C=C(\\C)S.C=N", "barrier": 50, "reaction_energy": 8, "error": 1}, {"product": "C#CC.C=C(S)CN", "barrier": 60, "reaction_energy": 23, "error": 1}, {"product": "C=C=C/C(C)=C\\N.S", "barrier": 61, "reaction_energy": 13, "error": 2, "type": "loss of hydrogen sulfide"}, {"product": "C=C=CC(C)=S.CN", "barrier": 73, "reaction_energy": 18, "error": 1, "type": "loss of methylamine"}, {"product": "C=C=C=C(C)CN.S", "barrier": 76, "reaction_energy": 26, "error": 2, "type": "loss of hydrogen sulfide"}, {"product": "C.C=C=CC(=S)CN", "barrier": 80, "reaction_energy": 14, "error": 2, "type": "loss of methane"}]}